Calculated reactions, lowest barriers found (gas phase, no zero-point energy; products apart; closed-shell steps only; from a machine-learned potential)

# C[C@H]1C[C@@H](C)C(F)=NO1

| product | barrier (kcal/mol) | reaction energy (kcal/mol) |
|---|---|---|
| C/C=C(\F)N=O.C=CC | 65.1 ± 0.6 | 51.0 ± 0.6 |
| C=CCC(C)/C(F)=N\O | 66.7 ± 0.6 | 13.3 ± 0.6 |
| C=CC[C@@H](C)[C@H](F)N=O | 71.2 ± 0.6 | 30.4 ± 0.6 |
| C/C=C/C(C)/C(F)=N\O | 78.7 ± 0.6 | 12.0 ± 0.6 |
| CC(=O)CC(C)C(=N)F | 80.3 ± 0.7 | -37.0 ± 0.6 |

# O=C1[C@H]2CC[C@]1(F)C2

| product | barrier (kcal/mol) | reaction energy (kcal/mol) |
|---|---|---|
| C=CCCC(F)=C=O | 41.5 ± 0.6 | 24.1 ± 0.6 |
| C=C(F)CCC=C=O | 44.3 ± 0.6 | 6.5 ± 0.6 |

# CC1(Cl)CCOC1

| product | barrier (kcal/mol) | reaction energy (kcal/mol) |
|---|---|---|
| C=C1CCOC1.Cl | 50.9 ± 0.5 | 21.5 ± 0.5 |
| CC1=COCC1.Cl | 52.5 ± 0.5 | 16.0 ± 0.5 |
| CC1=CCOC1.Cl | 52.9 ± 0.5 | 18.4 ± 0.5 |
| C[C@H]1CCO[C@H]1Cl | 59.0 ± 0.5 | -3.5 ± 0.5 |
| C[C@H]1COC[C@H]1Cl | 65.6 ± 0.5 | 2.0 ± 0.5 |
| ClCC1CCOC1 | 70.6 ± 0.6 | 2.7 ± 0.5 |
| C=CC(C)(Cl)CO | 80.3 ± 0.5 | 8.3 ± 0.5 |
| CCC(C)(Cl)C=O | 83.9 ± 2.1 | -2.9 ± 0.5 |